Loss of propene: 10 computed examples (gas phase, electronic energies; products apart; closed-shell steps only; machine-learned potential)

(barrier, reaction energy; kcal/mol)
CCCN1CCCC1(Br)CF → C=CC.FCC1(Br)CCCN1: 86.1 ± 0.8, 22.4 ± 0.8
CC(C)O/C=C\Cl → C=CC.O=CCCl: 48.1 ± 0.5, 11.6 ± 0.5
CC(C)C(C)(CCl)C(=O)O → C=CC.CC(CCl)=C(O)O: 64.8 ± 0.7, 47.0 ± 0.7
CC(C)C/C=N\N → C=CC.C=CNN: 68.4 ± 0.5, 32.3 ± 0.5
C=C(C)C/C(C)=C(\O)S → C=C(C)C(=O)S.C=CC: 51.0 ± 2.1, 8.4 ± 0.6
CC(C)O/C=C\Cl → C=CC.O/C=C\Cl: 61.7 ± 0.5, 15.5 ± 0.5
CC(=C=C=O)C(C)C → C=CC.CC#CC=O: 59.9 ± 0.3, 28.4 ± 0.3
CCC(=O)PCCCO → C=CC.CCC(=O)PO: 95.9 ± 0.6, 5.7 ± 0.6
C=C(C)/C=C(/O)CCCC → C=C(C)CC(=C)O.C=CC: 62.1 ± 0.4, 24.0 ± 0.4
CCCP(C)Cl → C=CC.CPCl: 75.4 ± 0.4, 30.8 ± 0.4